Computed reactions, easiest found (gas phase, electronic energies; products apart; ±0.7 kcal/mol)

C#C/N=C(\O)C(=O)C(N)=S
1. C=C=NC(=O)C(=O)C(N)=S; reaction energy -13.5 kcal/mol; barrier 24.0 kcal/mol  ([1,5] hydrogen shift)
2. [NH2+]=C1SC=C=NC(O)=C1[O-]; reaction energy +11.9 kcal/mol; barrier 47.8 kcal/mol  (ring closure (ring of 7))
3. C#CNC(O)=C=O.N=C=S; reaction energy +44.6 kcal/mol; barrier 64.6 kcal/mol